Loss of acetaldehyde: 6 computed examples (gas phase, no zero-point energy; products apart; closed-shell steps only; from a machine-learned potential)

reaction energy, barrier in kcal/mol
- CCC1(N)CCON1 → CC=O.CCC(=N)N: -24.5 ± 0.6, 65.0 ± 0.6
- C=COC(O)NC → C/N=C/O.CC=O: -0.8 ± 0.5, 32.1 ± 0.5
- C[C@H]1OC[C@@H](O)O1 → CC(=O)O.CC=O: -9.2 ± 0.3, 70.7 ± 0.3
- C=CN[C@H](C)[C@H](C)O → C=CNCC.CC=O: 15.5 ± 0.6, 98.1 ± 0.6
- CCC[C@](C)(S)C(=N)[C@@H](C)O → CC=O.CCCC(C)(S)C=N: 15.1 ± 0.8, 90.2 ± 0.8
- C=CO/C(O)=C(\N=C)SCC → C=NC(=C=O)SCC.CC=O: 0.8 ± 0.8, 31.0 ± 0.8